Computed reactant, transition state and product (electronic energies, gas phase; ±0.8 kcal/mol)

C=C(N)CC(C)(N=O)/N=N/C → CN1CC(N)=CC(C)(N=O)N1

Reactant (Å):
C 1.510 1.702 -0.176
C 0.484 1.775 0.678
N 0.411 2.740 1.693
C -0.761 0.935 0.622
C -0.773 -0.237 -0.348
C -2.084 -0.999 -0.272
N -0.589 0.280 -1.772
O -1.529 0.932 -2.139
N 0.334 -1.153 -0.031
N 0.549 -1.943 -0.961
C 1.632 -2.872 -0.665
H 2.364 2.356 -0.063
H 1.514 1.015 -1.006
H 1.286 3.203 1.874
H 0.001 2.401 2.548
H -1.609 1.580 0.383
H -0.949 0.523 1.618
H -2.911 -0.326 -0.487
H -2.076 -1.811 -0.996
H -2.208 -1.416 0.726
H 2.018 -2.729 0.343
H 2.416 -2.711 -1.403
H 1.253 -3.884 -0.801

Transition state (Å), 54.7 kcal/mol above it:
C 1.274 1.459 -0.677
C 0.376 1.496 0.337
N 0.581 2.309 1.471
C -0.806 0.681 0.405
C -1.119 -0.366 -0.603
C -2.489 -0.977 -0.441
N -0.896 -0.108 -2.058
O -1.591 0.795 -2.458
N -0.083 -1.319 -0.043
N 1.044 -1.300 -0.626
C 2.080 -1.861 0.236
H 2.215 1.986 -0.581
H 1.057 1.010 -1.629
H 1.496 2.733 1.488
H 0.393 1.839 2.343
H -1.610 1.001 1.056
H -0.200 -0.632 0.990
H -3.245 -0.232 -0.682
H -2.603 -1.837 -1.099
H -2.618 -1.305 0.589
H 2.029 -1.422 1.236
H 3.048 -1.650 -0.207
H 1.947 -2.940 0.318

Product (Å), at -10.8 kcal/mol:
C 1.424 0.605 0.175
C 0.195 1.428 0.429
N 0.447 2.725 0.869
C -1.023 0.937 0.174
C -1.186 -0.465 -0.320
C -2.323 -1.203 0.369
N -1.552 -0.538 -1.804
O -2.122 0.442 -2.203
N 0.018 -1.258 -0.210
N 1.117 -0.503 -0.710
C 2.246 -1.389 -0.880
H 1.839 0.251 1.138
H 2.181 1.230 -0.303
H 1.282 2.829 1.420
H -0.341 3.180 1.299
H -1.907 1.546 0.309
H 0.172 -1.473 0.780
H -3.246 -0.633 0.270
H -2.455 -2.187 -0.076
H -2.099 -1.314 1.430
H 2.562 -1.844 0.071
H 3.083 -0.824 -1.287
H 1.969 -2.178 -1.573

Changing bonds at start, saddle and product (Å; atoms numbered as listed): C4–H17 1.09, 1.56, 2.76; C1–N10 3.85, 2.77, 1.45; N9–H17 2.68, 1.25, 1.02